Ring opening, calculated reaction energy (electronic energies, gas phase; ±3 kJ/mol)

reaction energy in kJ/mol
OC1=CN2CCC(=C1)C2 → C=C1C=C(O)C=NCC1: -156
N=C(C(=O)CF)N1NO1 → N=C(/N=[NH+]/[O-])C(=O)CF: -206
N#CC#CC1=CC2ON12 → N#CC#CC1=[N+]([O-])C=C1: 17
BC1=C2CNC1NCS2 → [BH2-]=C=C1CNC=[NH+]CS1: 32